Calculated reactions, lowest barriers found (electronic energies, gas phase; products apart; closed-shell steps only; from a machine-learned potential)

reactant: CC(C)(C)CCOS(=O)(=O)O
product: CC(C)(C)CC[OH+]S(=O)(=O)[O-]
barrier: 37.7 ± 0.8 kcal/mol
reaction energy: 14.9 ± 0.8 kcal/mol

reactant: CC(C)(C)CCOS(=O)(=O)O
product: CC(C)(C)C1COS1(=O)(O)O
barrier: 85.7 ± 0.8 kcal/mol
reaction energy: 46.7 ± 0.8 kcal/mol

reactant: CCOC
product: C=C.CO
barrier: 71.2 ± 0.2 kcal/mol
reaction energy: 19.2 ± 0.2 kcal/mol

reactant: CCOC
product: C=O.CC
barrier: 88.4 ± 2.0 kcal/mol
reaction energy: 9.0 ± 0.2 kcal/mol

reactant: CCOC
product: C.C=[O+][CH2-]
barrier: 96.4 ± 0.2 kcal/mol
reaction energy: 71.0 ± 0.2 kcal/mol

reactant: CCOC
product: C.CC=O
barrier: 99.8 ± 2.0 kcal/mol
reaction energy: -1.6 ± 0.2 kcal/mol

reactant: C#CCCCC1CCC1
product: C=C1CCCC12CCC2
barrier: 76.5 ± 0.4 kcal/mol
reaction energy: -30.6 ± 0.4 kcal/mol

reactant: C#CCCCC1CCC1
product: C#CCC/C=C/CCC
barrier: 99.3 ± 0.4 kcal/mol
reaction energy: -5.0 ± 0.4 kcal/mol

reactant: C#CCCCC1CCC1
product: C#C.C=CCC1CCC1
barrier: 111.6 ± 0.4 kcal/mol
reaction energy: 28.1 ± 0.4 kcal/mol